Hydrogen shift, calculated (electronic energies, gas phase; closed-shell steps only)

(reaction energy, barrier; kJ/mol)
C[C@H]1[C@H](OCS)PON1CCl>>CC1C(OCS)[P-]O[NH+]1CCl  173 ± 3  210 ± 3
CSC(=O)Cc1ccncc1>>CSC(=O)/C=C1/C=CN=CC1  103 ± 3  388 ± 3
Cc1cp(C)cc1O>>C=P1=CC(O)=C(C)C1  184 ± 3  323 ± 9
C[C@H]1CCN[C@@](C)(O)C1>>C[C@@H]1[CH-][C@](C)(O)[NH2+]CC1  271 ± 3  301 ± 3
Br[SiH2]N1CNNC1>>Br[SiH2]N1[CH-]N[NH2+]C1  323 ± 2  352 ± 2
O=C1CNSC1O>>[O-]C1=CN[SH+]C1O  217 ± 2  259 ± 2
COc1ccc(CC(=O)SC)cc1>>COC1=CC/C(=C\C(=O)SC)C=C1  102 ± 4  379 ± 4
C=C1NC=C(C)S1>>C=C1[N-]C=C(C)[SH+]1  195 ± 2  295 ± 2
CC1CCC(=C=S)N1>>CC1CC=C([C-]=S)[NH2+]1  226 ± 9  330 ± 2
CP(C)CSC(=O)Cc1ccc(Cl)cc1>>CP(C)CSC(=O)/C=C1/C=CC(Cl)=CC1  112 ± 4  403 ± 4
CC1=NCCC(=S)N1C>>CC1=[N+](C)C([S-])=CCN1  106 ± 3  259 ± 3
Nc1cnccn1>>N=c1cncc[nH]1  59 ± 2  218 ± 2